Computed reactions and their energies (electronic energies, gas phase; reactants and products apart; closed-shell steps only)

reaction, reaction energy (kcal/mol)
NC1(CO)CCNC1>>NC1(CO)[CH-]C[NH2+]C1  +68.8 ± 0.6
NC1(CO)CCNC1>>[NH3+]C1([CH-]O)CCNC1  +69.0 ± 0.6
NC1(CO)CCNC1>>N.OCC1=CCNC1  +18.5 ± 0.6
NC1(CO)CCNC1>>C=O.NC1CCNC1  +24.3 ± 0.6
NC1(CO)CCNC1>>CCNCC(=N)CO  +9.0 ± 0.6
C[C@H]1ON1[C@H](N)C=N>>CC(=O)NC(N)C=N  -70.4 ± 0.6
C[C@H]1ON1[C@H](N)C=N>>CC(/N=C/N)OC=N  -56.3 ± 0.6
C[C@H]1ON1[C@H](N)C=N>>CC(O)/N=C(\N)C=N  -58.1 ± 0.6
C/C=C/O[C@H]1C[C@@]1(C)O>>CC[C@H]1O[C@H]2C[C@@]2(C)O1  -12.2 ± 0.4
C/C=C/O[C@H]1C[C@@]1(C)O>>CC1(O)C=C1.CCC=O  +27.6 ± 0.4
C/C=C/O[C@H]1C[C@@]1(C)O>>C/C=C/OC1C=C1C.O  +30.5 ± 0.4
C=NC#CCOCCO>>C=C=CN=C.O=CCO  -0.3 ± 0.7
C=NC#CCOCCO>>C=C=C(N=C)OCCO  -8.6 ± 0.6
C=NC#CCOCCO>>C=C=C=NCOCCO  -1.0 ± 0.7
C=NC#CCOCCO>>C=COCC#CN=C.O  +11.2 ± 0.6
C=NC#CCOCCO>>C=CO.C=NC#CCO  +12.1 ± 0.6
C=C1OC=C1O.O=C1O/C1=N/S>>C=C1O[C@H]([C@@]2(NS)OC2=O)C1=O  -57.1 ± 0.9
CC1=C(C(N)=S)N(N)N1>>CC(=N)/C(=N/N)C(N)=S  -41.0 ± 0.6
CC1=C(C(N)=S)N(N)N1>>C=C1NN(N)/C1=C(\N)S  +18.3 ± 0.6
CO/C(=N\C#CCP)SC>>CSC(=O)N=C=C(C)CP  -31.4 ± 0.7
CN(C)C1C=C1.O=C1[C@@H]2P[C@H]12>>CN(C)/C=C/[C@H]1C(=O)[C@@H]2P[C@H]12  -79.5 ± 0.8
CN(C)C1C=C1.O=C1[C@@H]2P[C@H]12>>CN(C)[C@H]1C[C@H]1P1[C@H]2C(=O)[C@H]21  -51.1 ± 0.8
CN(C)C1C=C1.O=C1[C@@H]2P[C@H]12>>CN(C)C1=C[C@H]1O[C@H]1[C@@H]2P[C@H]12  -14.3 ± 0.8
CN(C)C1C=C1.O=C1[C@@H]2P[C@H]12>>C=[N+](C)[C@H]1C[C@@H]1[C@@]1([O-])[C@H]2P[C@H]21  +3.8 ± 0.8
C#CC1(F)CCO1>>C#CC1=CCO1.F  +21.0 ± 0.5
C#CC1(F)CCO1>>C#CC(=O)F.C=C  +0.2 ± 0.5
C#CC1(F)CCO1>>FC1=C=COCC1  +5.9 ± 0.5
C#CC1(F)CCO1>>C#CC(=C)F.C=O  +16.2 ± 0.5
C/C(O)=C\CN.CNC1=C(C)S1>>CC1=C([S-])[NH+](C)C(C)(O)C1CN  -60.5 ± 0.8
C#CC(S)Cl.O=C(Br)/C=C/S>>C=C([C@H](C=S)C(=O)Br)[C@H](S)Cl  -36.8 ± 0.8
C#CC(S)Cl.O=C(Br)/C=C/S>>O=C(Br)[C@H](C=S)/C=C/[C@H](S)Cl  -36.0 ± 0.8
C#CC(S)Cl.O=C(Br)/C=C/S>>O=C(Br)[C@H](C=S)/C=C/[C@@H](S)Cl  -36.3 ± 0.8
C#CC(S)Cl.O=C(Br)/C=C/S>>S[C@H](Cl)C1=COC(Br)=C[C@H]1S  -36.3 ± 0.8
C#CC(S)Cl.O=C(Br)/C=C/S>>O=C(Br)C(C=C=C(S)Cl)CS  -25.1 ± 0.8
C#CC(S)Cl.O=C(Br)/C=C/S>>OC(Br)(C=C=C(S)Cl)/C=C/S  -9.3 ± 0.8
O=C=C=C(O)P.O=NC1=C(O)C1>>O=C1C/C1=N/O.O=C=C=C(O)P  -23.4 ± 0.8
O=C=C=C(O)P.O=NC1=C(O)C1>>O=C=CC(O)(P)O/N=C1/CC1=O  -42.0 ± 0.8
O=C=C=C(O)P.O=NC1=C(O)C1>>O=C=C1C(C[C]O)=NOC1(O)P  -50.3 ± 0.8
O=C=C=C(O)P.O=NC1=C(O)C1>>O=C=C[C@](O)(P)[C@]1(N=O)C=C1O  -31.2 ± 0.8